Calculated relative energies of isomers, kJ/mol (gas phase, electronic energies; best shapes found; ±3 kJ/mol)

isomer,energy
C=C1C[C@H](N)[C@@](O)(CN)C1,0
C=C1C[C@H](N)[C@@](C)(O)[C@@H]1N,5
C[C@]1(O)CNC=CC[C@@H]1N,9
C[C@@]1(CN)OC=CC[C@@H]1N,23
C#CC[C@H](N)[C@@](C)(O)CN,125

isomer,energy
CN1CCC(N)O1,0
CCN(C)OC=N,41
CN(O)CCC=N,49

isomer,energy
CC1=C[C@](C)(S)[C@H](N)O1,0
C=C1C[C@](C)(S)[C@H](N)O1,10
CC(=O)CC(C)(S)C=N,12
C[C@@]1(C=N)C[C@](C)(O)S1,41
C/C(O)=C/C(C)(S)C=N,59
C=C(O)CC(C)(S)C=N,66

isomer,energy
NC1=NCCB1Cl,0
NC1=[N+]=CC[BH-]1Cl,44
NC1N=CCB1Cl,69
NC1=NC(Cl)CB1,149